Partners for CC/C=C/CCl: lowest calculated barriers found (electronic energies, gas phase; relative to the pair in contact; products in contact; ±0.6 kcal/mol)

- cyanomethanide → CC/C=C/CCC#N.[Cl-] (barrier 6.1 kcal/mol, reaction energy -55.0 kcal/mol)
- protonated formaldehyde → CCC(/C=C\Cl)C[OH2+] (barrier 6.0 kcal/mol, reaction energy -14.7 kcal/mol)
- chloride → C=CC(Cl)CC.[Cl-] (barrier 21.0 kcal/mol, reaction energy -2.9 kcal/mol)
- methaniminium → C/C=C/C(CCl)[NH2+]C (barrier 22.8 kcal/mol, reaction energy -20.8 kcal/mol)
- methoxide → C=C/C=C\C.CO.[Cl-] (barrier 6.0 kcal/mol, reaction energy -33.9 kcal/mol)
- bromide → C=CC(Br)CC.[Cl-] (barrier 22.9 kcal/mol, reaction energy 5.0 kcal/mol)